Calculated reactions, lowest barriers found (gas phase, no zero-point energy; reactants and products apart; closed-shell steps only)

{
  "reactant": "C=CC(CF)S/C=C/C=O",
  "reactions_kj_mol": [
    {
      "product": "O=CC(C=S)C/C=C/CF",
      "reaction_energy": 14,
      "barrier": 113,
      "error": 3,
      "type": "[3,3] sigmatropic shift"
    },
    {
      "product": "C/C=C/CF.O=CC=C=S",
      "reaction_energy": 84,
      "barrier": 179,
      "error": 3
    },
    {
      "product": "C=C/C=C/F.O=CCC=S",
      "reaction_energy": 101,
      "barrier": 224,
      "error": 3
    },
    {
      "product": "O=CC1CC=C(CF)SC1",
      "reaction_energy": -82,
      "barrier": 253,
      "error": 3
    },
    {
      "product": "C=CC(=C)S/C=C/C=O.F",
      "reaction_energy": 30,
      "barrier": 274,
      "error": 3,
      "type": "loss of hydrogen fluoride"
    }
  ]
}

{
  "reactant": "C=C1NC1=C=O.COB1CNN1",
  "reactions_kj_mol": [
    {
      "product": "C=C=NC(=C=O)[B-]1(OC)CN[NH2+]1",
      "reaction_energy": -158,
      "barrier": 150,
      "error": 4
    }
  ]
}

{
  "reactant": "CC(=O)/N=C\\N.CNC1=C(C)OO1",
  "reactions_kj_mol": [
    {
      "product": "C/N=C1\\OO[C@]1(C)[C@@H](N)NC(C)=O",
      "reaction_energy": -139,
      "barrier": 65,
      "error": 4,
      "type": "addition"
    }
  ]
}

{
  "reactant": "C=CSC(C=C)CC(=O)O",
  "reactions_kj_mol": [
    {
      "product": "O=C(O)C/C=C/CCC=S",
      "reaction_energy": -11,
      "barrier": 126,
      "error": 3,
      "type": "[3,3] sigmatropic shift"
    },
    {
      "product": "O=C(O)C/C=C\\CCC=S",
      "reaction_energy": -8,
      "barrier": 127,
      "error": 3,
      "type": "[3,3] sigmatropic shift"
    },
    {
      "product": "C=CS[C@H]1CC(=O)O[C@@H]1C",
      "reaction_energy": -42,
      "barrier": 249,
      "error": 3
    },
    {
      "product": "C=CSC1CCOC(=O)C1",
      "reaction_energy": -19,
      "barrier": 303,
      "error": 3
    },
    {
      "product": "C=CSC(C=C)C=C=O.O",
      "reaction_energy": 160,
      "barrier": 335,
      "error": 3,
      "type": "loss of water"
    }
  ]
}

{
  "reactant": "O=C(CCCO)Oc1ccccc1",
  "reactions_kj_mol": [
    {
      "product": "OC1(Oc2ccccc2)CCCO1",
      "reaction_energy": 24,
      "barrier": 187,
      "error": 2
    },
    {
      "product": "O=C=CCCO.Oc1ccccc1",
      "reaction_energy": 150,
      "barrier": 314,
      "error": 2
    },
    {
      "product": "C=C(O)Oc1ccccc1.C=CO",
      "reaction_energy": 194,
      "barrier": 327,
      "error": 2
    },
    {
      "product": "C=O.CCC(=O)Oc1ccccc1",
      "reaction_energy": 82,
      "barrier": 402,
      "error": 2,
      "type": "loss of formaldehyde"
    }
  ]
}

{
  "reactant": "C=CC(CCl)S/C=C\\c1ccco1",
  "reactions_kj_mol": [
    {
      "product": "S=CC(C/C=C/CCl)c1ccco1",
      "reaction_energy": 9,
      "barrier": 149,
      "error": 4,
      "type": "[3,3] sigmatropic shift"
    },
    {
      "product": "S=CC(C/C=C\\CCl)c1ccco1",
      "reaction_energy": 10,
      "barrier": 170,
      "error": 4,
      "type": "[3,3] sigmatropic shift"
    }
  ]
}

{
  "reactant": "C=CC(OC)S/C=C\\CF",
  "reactions_kj_mol": [
    {
      "product": "CO/C=C/CC(C=S)CF",
      "reaction_energy": -18,
      "barrier": 94,
      "error": 3,
      "type": "[3,3] sigmatropic shift"
    },
    {
      "product": "C/C=C/OC.FCC=C=S",
      "reaction_energy": 85,
      "barrier": 176,
      "error": 3
    },
    {
      "product": "C=C=COC.FCCC=S",
      "reaction_energy": 147,
      "barrier": 242,
      "error": 3
    },
    {
      "product": "C=C=COC.FC/C=C\\S",
      "reaction_energy": 152,
      "barrier": 289,
      "error": 9
    },
    {
      "product": "C=C=CSC(C=C)OC.F",
      "reaction_energy": 106,
      "barrier": 320,
      "error": 3,
      "type": "loss of hydrogen fluoride"
    }
  ]
}

{
  "reactant": "CCC(CC)(CO)CS",
  "reactions_kj_mol": [
    {
      "product": "C=S.CCC(CC)CO",
      "reaction_energy": 115,
      "barrier": 327,
      "error": 3
    },
    {
      "product": "CCC(=CS)CC.CO",
      "reaction_energy": 93,
      "barrier": 338,
      "error": 3,
      "type": "loss of methanol"
    },
    {
      "product": "CCC(C=S)(CC)CO.[H][H]",
      "reaction_energy": 134,
      "barrier": 351,
      "error": 3,
      "type": "loss of hydrogen"
    },
    {
      "product": "C=O.CCC(CC)CS",
      "reaction_energy": 80,
      "barrier": 399,
      "error": 3,
      "type": "loss of formaldehyde"
    }
  ]
}

{
  "reactant": "C=C1CC(Cl)C(C)(C)C(=O)S1",
  "reactions_kj_mol": [
    {
      "product": "CC1(C)C(=O)CC(=S)CC1Cl",
      "reaction_energy": 2,
      "barrier": 204,
      "error": 3,
      "type": "[1,3] shift of a group"
    },
    {
      "product": "C=C1C=CC(C)(C)C(=O)S1.Cl",
      "reaction_energy": 58,
      "barrier": 234,
      "error": 3,
      "type": "loss of hydrogen chloride"
    },
    {
      "product": "C#CCC(Cl)C(C)(C)C(O)=S",
      "reaction_energy": 150,
      "barrier": 353,
      "error": 3
    },
    {
      "product": "C=C=CC(Cl)C(C)(C)C(=O)S",
      "reaction_energy": 132,
      "barrier": 378,
      "error": 3
    }
  ]
}

{
  "reactant": "C=C=C1OC=NC1C",
  "reactions_kj_mol": [
    {
      "product": "C=C=C1O[C]NC1C",
      "reaction_energy": 113,
      "barrier": 304,
      "error": 2,
      "type": "[1,2] hydrogen shift"
    },
    {
      "product": "C=Cc1ocnc1C",
      "reaction_energy": -138,
      "barrier": 305,
      "error": 2,
      "type": "[1,3] hydrogen shift"
    }
  ]
}

{
  "reactant": "CN(N)C(=O)C(C)(Cl)Cl",
  "reactions_kj_mol": [
    {
      "product": "C=C(Cl)C(=O)N(C)N.Cl",
      "reaction_energy": 71,
      "barrier": 273,
      "error": 3,
      "type": "loss of hydrogen chloride"
    },
    {
      "product": "CN1NC1(O)C(C)(Cl)Cl",
      "reaction_energy": 105,
      "barrier": 278,
      "error": 3
    },
    {
      "product": "C=NC(=O)C(C)(Cl)Cl.N",
      "reaction_energy": 15,
      "barrier": 301,
      "error": 3,
      "type": "loss of ammonia"
    }
  ]
}

{
  "reactant": "C=CC(N)S/C=C/NC(C)=O",
  "reactions_kj_mol": [
    {
      "product": "C=CC=N.CC(=O)NCC=S",
      "reaction_energy": 72,
      "barrier": 153,
      "error": 3
    },
    {
      "product": "CC(=O)NC1CC=C(N)SC1",
      "reaction_energy": -112,
      "barrier": 241,
      "error": 3
    },
    {
      "product": "C=C[C@H]1N[C@@H](NC(C)=O)CS1",
      "reaction_energy": -52,
      "barrier": 299,
      "error": 3
    },
    {
      "product": "C=CC(N)SC/C=N/C(C)=O",
      "reaction_energy": 28,
      "barrier": 302,
      "error": 3,
      "type": "[1,3] hydrogen shift"
    },
    {
      "product": "C.C=CC(N)S/C=C/N=C=O",
      "reaction_energy": 66,
      "barrier": 367,
      "error": 3,
      "type": "loss of methane"
    }
  ]
}